Loss of hydrogen, calculated (gas phase, electronic energies; products apart; closed-shell steps only)

(barrier, reaction energy; kcal/mol)
- CC([SiH3])/C(CN)=N\S → CC1[SiH2]SN=C1CN.[H][H]: 49.3 ± 0.6, -3.6 ± 0.6
- OCCC1(O)CO1 → O=CC(=O)CCO.[H][H]: 61.9 ± 0.3, 9.3 ± 0.3
- CC(C)(O)[SiH2]CO → CC(C)(O)[SiH]1CO1.[H][H]: 63.4 ± 0.5, 21.8 ± 0.5
- CC(O)[SiH2]C#N → C[C@H]1O[Si@H]1C#N.[H][H]: 64.5 ± 0.4, 22.8 ± 0.4
- C/C(N)=C/O → CC(=N)C=O.[H][H]: 73.3 ± 0.3, 24.4 ± 0.4
- NC1CC=CC[SiH2]1 → C1=CC[Si@H]2N[C@H]2C1.[H][H]: 74.3 ± 0.5, 33.4 ± 0.5
- CC(O)[SiH2]C#N → CC(=O)[SiH2]C#N.[H][H]: 93.3 ± 0.4, 25.2 ± 0.4
- C/C=C/C(F)CS → CC1=CC(F)CS1.[H][H]: 98.8 ± 0.6, 13.6 ± 0.5
- C[C@H]1COC(=O)[C@@H]1O → CC1COC(=O)C1=O.[H][H]: 99.3 ± 0.3, 30.6 ± 0.3
- FC1CC=C1Br → FC1=CC=C1Br.[H][H]: 103.0 ± 0.4, 74.3 ± 0.4